Computed reactions, easiest found (gas phase, no zero-point energy; products apart; from a machine-learned potential, ±2 kJ/mol)

O=C(CC[SiH3])NCO

| product | barrier (kJ/mol) | reaction energy (kJ/mol) | kind |
|---|---|---|---|
| C=O.N=C(O)CC[SiH3] | 131 | 129 | loss of formaldehyde |
| OCNC1CC[SiH2]O1 | 184 | -83 |  |
| OC/N=C(/O)CC[SiH3] | 206 | 69 | [1,3] hydrogen shift |
| O=CCC[SiH2]NCO | 210 | -4 |  |
| C=NC(=O)CC[SiH3].O | 252 | 107 | loss of water |
| C=O.NC(=O)CC[SiH3] | 258 | 82 | loss of formaldehyde |
| C=N.O=C(O)CC[SiH3] | 288 | 84 |  |
| OCN/C(O)=C/C[SiH3] | 295 | 100 | [1,3] hydrogen shift |